Calculated reactions, lowest barriers found (gas phase, electronic energies; products apart; closed-shell steps only; ±3 kJ/mol)

reactant: C[C@@H]1C=C[C@@](N)(O)[C@@]1(N)Cl
product: C[C@@H]1C=C[C@@](N)(O)C1=N.Cl
barrier: 124 kJ/mol
reaction energy: 66 kJ/mol

reactant: C[C@@H]1C=C[C@@](N)(O)[C@@]1(N)Cl
product: C[C@@H]1C=CC(=O)[C@@]1(N)Cl.N
barrier: 170 kJ/mol
reaction energy: 21 kJ/mol

reactant: C[C@@H]1C=C[C@@](N)(O)[C@@]1(N)Cl
product: CC1=CC=C(N)C1(N)Cl.O
barrier: 250 kJ/mol
reaction energy: 58 kJ/mol


reactant: CCc1c(C)ccnc1O
product: CCc1c(C)cc[nH]c1=O
barrier: 155 kJ/mol
reaction energy: -1 kJ/mol

reactant: CCc1c(C)ccnc1O
product: C.C=C1C(=O)N=CC=C1C
barrier: 337 kJ/mol
reaction energy: 166 kJ/mol


reactant: CC#C[C@@H]1CC[C@@H]1CN
product: CC=C=CCC/C=C/N
barrier: 201 kJ/mol
reaction energy: -18 kJ/mol

reactant: CC#C[C@@H]1CC[C@@H]1CN
product: C=C1CCC1C#CC.N
barrier: 309 kJ/mol
reaction energy: 72 kJ/mol

reactant: CC#C[C@@H]1CC[C@@H]1CN
product: CC1=C[C@@H]2CC[C@@H]2CN1
barrier: 344 kJ/mol
reaction energy: -135 kJ/mol


reactant: CCC(=O)[C@@H](NC)[C@@H](C)N
product: C=N.CC/C(O)=C/C(C)N
barrier: 268 kJ/mol
reaction energy: 99 kJ/mol

reactant: CCC(=O)[C@@H](NC)[C@@H](C)N
product: C=CC(NC)C(=O)CC.N
barrier: 329 kJ/mol
reaction energy: 79 kJ/mol

reactant: CCC(=O)[C@@H](NC)[C@@H](C)N
product: C/C=C(\O)[C@@H](NC)[C@@H](C)N
barrier: 330 kJ/mol
reaction energy: 30 kJ/mol

reactant: CCC(=O)[C@@H](NC)[C@@H](C)N
product: CC.CN[C@@H]1C(=O)N[C@@H]1C
barrier: 383 kJ/mol
reaction energy: 58 kJ/mol

reactant: CCC(=O)[C@@H](NC)[C@@H](C)N
product: CCC(=O)/C=N/C.CCN
barrier: 429 kJ/mol
reaction energy: 85 kJ/mol


reactant: C=NC(C)(C#N)C(=O)O
product: C=NC(C)=C=N.O=C=O
barrier: 191 kJ/mol
reaction energy: 72 kJ/mol

reactant: C=NC(C)(C#N)C(=O)O
product: C/N=C(/C)C#N.O=C=O
barrier: 211 kJ/mol
reaction energy: -55 kJ/mol

reactant: C=NC(C)(C#N)C(=O)O
product: CC1(C(=O)O)[C]NC=N1
barrier: 304 kJ/mol
reaction energy: 103 kJ/mol

reactant: C=NC(C)(C#N)C(=O)O
product: CC1(O)OCN=C1C#N
barrier: 310 kJ/mol
reaction energy: 26 kJ/mol

reactant: C=NC(C)(C#N)C(=O)O
product: C=NC(C)C#N.O=C=O
barrier: 317 kJ/mol
reaction energy: -39 kJ/mol


reactant: N/C=C(/O)C#CBr
product: OC1=C[NH2+]C(Br)=[C-]1
barrier: 127 kJ/mol
reaction energy: 105 kJ/mol

reactant: N/C=C(/O)C#CBr
product: N=CC(O)=C=CBr
barrier: 152 kJ/mol
reaction energy: -36 kJ/mol